Computed reactions and their energies (gas phase, no zero-point energy; products apart, ions in contact; closed-shell steps only; machine-learned potential)

# C/C=C\N=C(/N)F
→ CC/C=N\C(=N)F: energy change 0.14 ± 0.02 eV
→ C=C/C=N\C(N)F: energy change 0.48 ± 0.02 eV
→ C[C@H]1C=N[C@@]1(N)F: energy change 0.62 ± 0.02 eV
→ CC=C=NC(=N)F.[H][H]: energy change 2.07 ± 0.02 eV

# C=C1CCC(N)(Cl)NC1
→ C=C1CCC(N)=[NH+]C1.[Cl-]: energy change -0.49 ± 0.03 eV
→ C=C1CCC(N)=NC1.Cl: energy change 0.44 ± 0.03 eV
→ C=C1CCC(=N)NC1.Cl: energy change 0.52 ± 0.03 eV
→ C[C@]12CC[C@](Cl)(NC1)N2: energy change 0.05 ± 0.03 eV
→ C=C(CC)CNC(=N)Cl: energy change 0.48 ± 0.03 eV

# C=NCC(CF)(OC)N(C)O
→ C=NC.CO/C(=C\F)N(C)O: energy change 1.31 ± 0.03 eV
→ C=NCC(CF)(N=C)OC.O: energy change -0.90 ± 0.03 eV
→ C=NCC(CF)OC.CN=O: energy change 1.15 ± 0.03 eV

# C=C(S)C(C)(Cl)C(C)C
→ C=C(S)C(=C)C(C)C.Cl: energy change 0.80 ± 0.03 eV
→ CC(=S)C(C)(Cl)C(C)C: energy change -0.20 ± 0.03 eV
→ C/C(S)=C(\C)Cl.C=CC: energy change 0.95 ± 0.03 eV
→ C[C@H]1CC[C@@H](S)[C@@]1(C)Cl: energy change -0.85 ± 0.03 eV

# CCC1C(=O)C(C)=NN1C=S
→ CCC1C([O-])=C(C)NN1C#[S+]: energy change 2.54 ± 0.09 eV
→ CC[C@H]1C(=O)C(C)=[N+]=N[C@H]1[S-]: energy change 2.75 ± 0.10 eV
→ CCc1c(O)c(C)nn1C=S: energy change -0.03 ± 0.03 eV
→ CC[C@H]1N2N=C(C)[C@@]12OC=S: energy change 3.04 ± 0.03 eV

# NC1OCCC(=C=O)O1
→ N=COCCC(=O)C=O: energy change -0.53 ± 0.03 eV
→ N=COCCC(O)=C=O: energy change 0.20 ± 0.03 eV
→ NC1OCCC(=O)C1=O: energy change -0.79 ± 0.03 eV
→ NC=O.O=C1CCC1=O: energy change -0.43 ± 0.03 eV
→ N=COC(=C=O)CCO: energy change 0.47 ± 0.03 eV
→ NC(=O)OCCC#CO: energy change -0.19 ± 0.03 eV
→ NC(O)OCC=C=C=O: energy change 0.68 ± 0.03 eV